Computed reactions and their energies (electronic energies, gas phase; reactants and products apart; closed-shell steps only; ±0.6 kcal/mol)

C1NC[NH:1]CS1.N=[C:2]1CC(F)[O:3]1 → N=[C:2](CC(F)[OH:3])[N:1]1CNCSC1 (two become one): broken N1–H4, C2–O3; formed N1–C2, H4–O3; ΔE = -25.0 kcal/mol

C1NC[NH:1]CS1.N=[C:2]1OC(F)[CH2:3]1 → N=[CH:2]OC(F)[CH2:3][N:1]1CNCSC1 (two become one): broken N1–H4, C2–C3; formed N1–C3, H4–C2; ΔE = -8.1 kcal/mol

---

C/[CH:1]=N/C(C=O)=C\[CH3:2] → C[CH2:1]/N=C(/C=O)C=[CH2:2] ([1,5] hydrogen shift): broken C2–H3; formed C1–H3; ΔE = 8.2 kcal/mol

C/C=N/C(C=[O:1])=[CH:2]\C → C/C=N/C1=C[O:1][CH:2]1C (ring closure (ring of 4)): formed O1–C2; ΔE = 25.9 kcal/mol

C/[CH:1]=N/C(C=O)=[CH:2]\[CH3:3] → C[CH:1]1N=C(C=O)[CH2:2][CH2:3]1 (rearrangement): broken C3–H4; formed C1–C3, C2–H4; ΔE = -14.9 kcal/mol

---

CC(ON)[CH:2]=[NH:3].FCOC(F)[NH2:1] → C[C@@H](ON)[C@H:2]([NH:1][C@@H](F)OCF)[NH2:3] (addition): broken N1–H4; formed N1–C2, H4–N3; ΔE = -17.1 kcal/mol

CC(ON)[CH:2]=[NH:3].N[CH:1](F)OCF → C[C@@H](ON)[C@H:2]([C@:1](N)(F)OCF)[NH2:3] (addition): broken C1–H4; formed C1–C2, H4–N3; ΔE = -23.7 kcal/mol

---

CC([C:1](C)=[O:2])[S:3][SH:4] → CC1[C:1](C)([OH:2])[S:3]1=[S:4] (rearrangement): broken S4–H5; formed C1–S3, O2–H5; ΔE = 16.4 kcal/mol

CC(=[O:1])[CH:2](C)SS → C/C([OH:1])=[C:2](\C)SS ([1,3] hydrogen shift): broken C2–H3; formed O1–H3; ΔE = 6.5 kcal/mol

C[C:1](=O)[CH:2](C)[S:3][SH:4] → C[C:1](=O)[SH:4].C[CH:2]=[S:3] (fragmentation): broken C1–C2, S3–S4; formed C1–S4; ΔE = 22.2 kcal/mol

CC(=O)[CH:1](C)[S:2][SH:3] → CC(=O)[C:1](C)=[S:2].[SH2:3] (loss of hydrogen sulfide): broken C1–H4, S2–S3; formed S3–H4; ΔE = 22.4 kcal/mol

CC(SS)C([CH3:1])=[O:2] → CC(SS)C(=[CH2:1])[OH:2] ([1,3] hydrogen shift): broken C1–H3; formed O2–H3; ΔE = 11.5 kcal/mol